Computed reactions, easiest found (gas phase, no zero-point energy; reactants and products apart; closed-shell steps only; machine-learned potential)

{
 "reactant": "BCC=O.CC1(F)CSC1",
 "reactions_kcal_mol": [
  {
   "product": "BCC1(F)CSC1.CC=O",
   "barrier": 32.7,
   "reaction_energy": 1.2,
   "error": 0.7
  },
  {
   "product": "BC[C@@H](O)[C@@H]1SC[C@]1(C)F",
   "barrier": 74.2,
   "reaction_energy": -16.3,
   "error": 0.7,
   "type": "addition"
  },
  {
   "product": "BCC(O)CC1(F)CSC1",
   "barrier": 77.4,
   "reaction_energy": -14.3,
   "error": 0.7,
   "type": "addition"
  }
 ]
}

* * *

{
 "reactant": "CC1CCN(C(=S)CS)S1",
 "reactions_kcal_mol": [
  {
   "product": "C[C@@H]1CCN([C@]2(S)CS2)S1",
   "barrier": 30.3,
   "reaction_energy": 18.9,
   "error": 0.7
  },
  {
   "product": "CC(=S)CC/N=C(\\S)CS",
   "barrier": 56.6,
   "reaction_energy": 11.0,
   "error": 2.1
  },
  {
   "product": "CC1CCN(/C(S)=C/S)S1",
   "barrier": 60.5,
   "reaction_energy": 19.6,
   "error": 0.7,
   "type": "[1,3] hydrogen shift"
  },
  {
   "product": "C/C=C/CN(S)C(=S)CS",
   "barrier": 68.9,
   "reaction_energy": 19.5,
   "error": 2.1
  }
 ]
}

* * *

{
 "reactant": "N#CC(N)(CO)OC(F)(F)F",
 "reactions_kcal_mol": [
  {
   "product": "C=O.N=C=C(N)OC(F)(F)F",
   "barrier": 57.1,
   "reaction_energy": 50.1,
   "error": 0.8,
   "type": "loss of formaldehyde"
  },
  {
   "product": "N=C(CO)OC(F)(F)F.[C-]#[NH+]",
   "barrier": 63.1,
   "reaction_energy": 31.3,
   "error": 0.8
  },
  {
   "product": "CO.N#CC(=N)OC(F)(F)F",
   "barrier": 112.8,
   "reaction_energy": 22.4,
   "error": 0.8,
   "type": "loss of methanol"
  }
 ]
}

* * *

{
 "reactant": "C=CN(N)C=C=O",
 "reactions_kcal_mol": [
  {
   "product": "C=C[N+](=N)/C=C/[O-]",
   "barrier": 34.7,
   "reaction_energy": 2.0,
   "error": 0.6,
   "type": "[1,4] hydrogen shift"
  },
  {
   "product": "C=C/N=C/C(N)=O",
   "barrier": 37.7,
   "reaction_energy": -57.4,
   "error": 2.1,
   "type": "[1,3] shift of a group"
  },
  {
   "product": "C#CO.C=CN=N",
   "barrier": 48.3,
   "reaction_energy": 39.1,
   "error": 0.5
  }
 ]
}